Isomers by computed energy, kcal/mol (electronic energies, gas phase; best shapes found)

isomer,energy
C=C/C(OC)=C(/CC)C(=C)F,0.0
C=C=C(OC)/C(CC)=C(\C)F,10.8 ± 0.8
C#C/C(OC)=C(\CC)C(C)F,12.5 ± 0.8

isomer,energy
CCOC(C=N)CO,0.0
CCO/C(=C/N)CO,3.6 ± 0.6
CCO[C@H]1CO[C@H]1N,7.1 ± 0.6

isomer,energy
COC1=C(F)CC=C1C,0.0
COC1=C(C)CC=C1F,0.3 ± 0.6
C=C1CCC(F)=C1OC,0.6 ± 0.6
COC1=C(F)C=CC1C,2.6 ± 0.6
C=[O+][C-]1C(F)=CCC1C,47.0 ± 2.1

isomer,energy
C/C(F)=C(/N)C=O,0.0
NC1=CCOC1F,0.2 ± 0.5
NC1=COCC1F,9.2 ± 0.5
N[C@]1(C=O)C[C@@H]1F,18.5 ± 0.5
N=C=COCCF,41.1 ± 0.5